Isomers by computed energy, kJ/mol (electronic energies, gas phase; best shapes found; ±2 kJ/mol)

isomer,energy
C=NCC(N)=S,0
NC12CN1CS2,134
NC1=[N+](C[S-])C1,239

isomer,energy
C=C/C=C(\C=C)CBr,0
C#C/C(=C\CC)CBr,63
C=C=C(CBr)CC=C,75
C=CCCC#CCBr,82
C=C=C(CBr)C1CC1,95

isomer,energy
CCC(=C=CO)C(C)(C)C,0
C#CC(O)(CC)C(C)(C)C,10
C=C1OC1(CC)C(C)(C)C,12

isomer,energy
[N-]=[N+]=NC(=O)CCCCl,0
ClCCCc1nnno1,60
O=C=N/N=N\CCCCl,78

isomer,energy
C=CC1=NC(C)(C)CC(Br)O1,0
C/C=C1/O[C@@H](Br)C[C@]2(C)CN12,109
C[C@@H]1C[C@@]2(C)C[C@H](Br)OC1=N2,204

isomer,energy
CC1=CC(=O)N[C]1,0
CC1=C[C]NC1=O,4
CC1=C[C@@]23N[C@@]12O3,320

isomer,energy
N#C/C(CC=S)=N\N,0
N#CC1=CCSN1N,20
N#CC1=CCS[NH2+][N-]1,115
N=C=C=CCSN=N,200

isomer,energy
N#CC(=S)N/C=[NH+]/[S-],0
N=C([S-])c1c[nH+]sn1,57
S=C1NC2NSN=C12,83
SC1=NC2NSN=C12,124

isomer,energy
CC#CCCCc1cccs1,0
CC1=C=CCC[C@@H]2SC=C[C@@H]12,76
CC#CCCC=C=C/C=C\S,206
CC#CCCCc1cc[c-][sH+]1,342

isomer,energy
COC1(C(C)=O)CCCC1=O,0
CO[C@@]12C[C@@H](CC1=O)O[C@@H]2C,33
CO[C@@]1([C@@H](C)O)CC=CC1=O,35
CO[C@@]1([C@@H](C)O)C=CCC1=O,52
C=C[C@]1(OC)C[C@H](O)CC1=O,76
COC1=C[C@@H](CC=O)O[C@@H]1C,81
COC1=C(C)OC(CC=O)C1,89
CO[C@@]12C[C@@H](C=C1O)O[C@@H]2C,103